Computed reactions and their energies (gas phase, electronic energies; products apart; closed-shell steps only; from a machine-learned potential, ±0.03 eV)

# CC(=O)C[C@@H](O)[C@H](O)Cl
- CC(=O)CC(O)C=O.Cl: reaction energy 0.53 eV
- CC(=O)C/C(O)=C/O.Cl: reaction energy 0.68 eV
- C[C@]1(O)C[C@@H](O)[C@@H](Cl)O1: reaction energy -0.11 eV
- C=C(C)O.O=CC(O)Cl: reaction energy 1.26 eV
- C[C@]1(O)C[C@H]([C@H](O)Cl)O1: reaction energy 0.58 eV
- C=C(O)C[C@@H](O)[C@H](O)Cl: reaction energy 0.57 eV
- CC(=O)C/C=C(/O)Cl.O: reaction energy 0.75 eV
- CC(=O)C/C(O)=C\Cl.O: reaction energy 0.64 eV
# OC[C@@H](O)[C@@H](O)CCc1ccccc1
- O.OCC(O)/C=C\Cc1ccccc1: reaction energy 0.67 eV
- O=CCCc1ccccc1.OCCO: reaction energy 0.74 eV
# CS[C@@H](O)[C@@H](C)O
- CC(O)C=O.CS: reaction energy 0.69 eV
- CC=O.O.[CH]SC: reaction energy 3.34 eV
# O=C(O)CC[C@@H](O)[C@H](O)Oc1ccccc1
- O=C1C=CC=CC1.O=CC(O)CCC(=O)O: reaction energy 1.28 eV
- O=CC(O)CCC(=O)O.Oc1ccccc1: reaction energy 0.47 eV
# C=C(C)C[C@@H](O)[C@H](O)F
- C=C(C)C.O=CC(O)F: reaction energy 0.87 eV
- C=C(C)CC(O)C=O.F: reaction energy 0.57 eV
- CC1(C)C[C@@H](O)[C@@H](F)O1: reaction energy -0.41 eV
- C=C(C)/C=C/C(O)F.O: reaction energy 0.55 eV
- C[C@H]1CO[C@H](F)[C@H](O)C1: reaction energy -0.25 eV
- C=C(C)CCO.O=CF: reaction energy 0.55 eV
# CC#C[C@@H](O)[C@@H](O)CC(F)F
- CC=C=CO.O=CCC(F)F: reaction energy 0.90 eV
- CC=C=CO.O/C=C/C(F)F: reaction energy 1.20 eV
- CC#CC(O)/C=C/C(F)F.O: reaction energy 0.83 eV
- CC#C/C(O)=C/CC(F)F.O: reaction energy 0.39 eV
- C/C=C1/O[C@H]1[C@@H](O)CC(F)F: reaction energy 0.38 eV
- C/C=C1/O[C@@H](CC(F)F)[C@@H]1O: reaction energy -0.20 eV
- C#CC.O=CC(O)CC(F)F: reaction energy 0.78 eV
- CC#CC(O)C=O.CC(F)F: reaction energy 0.69 eV
- CC#CC=O.OCCC(F)F: reaction energy 0.83 eV